Calculated relative energies of isomers, kcal/mol (electronic energies, gas phase; best shapes found; machine-learned potential, ±0.6 kcal/mol)

| isomer | energy |
|---|---|
| CNC(=O)/C(C)=C\Cl | 0.0 |
| C/N=C(/C=C\Cl)OC | 33.3 |
| CNC(=C=CCl)OC | 49.7 |